Substituent effects on [R]C=O with imidazole (addition), computed (electronic energies, gas phase; relative to separate molecules; closed-shell steps only; lowest routes found; ±3 kJ/mol)

R = 2-furyl: O=Cc1ccco1.c1c[nH]cn1 → O=C(c1ccco1)C1C=NCN1

| R | barrier (kJ/mol) | reaction energy (kJ/mol) |
|---|---|---|
| H | 210 | -3 |
| methylthio | 217 | -1 |
| cyclobutyl | 222 | 0 |
| hydroxymethyl | 219 | 0 |
| 2-furyl | 241 | -4 |
| methoxy | 228 | 2 |
| ethyl | 214 | -2 |
| fluoro | 209 | 5 |
| tert-butyl | 215 | 4 |